Computed reactions, easiest found (gas phase, electronic energies; products apart; closed-shell steps only; from a machine-learned potential)

# C[C@@H]1OC=C2S[C@@H]21
* CC1C=C([S-])C=[O+]1, activation energy 8.9 ± 0.6 kcal/mol, reaction energy -17.4 ± 2.1 kcal/mol
* C/C=C\C(=S)C=O, activation energy 27.8 ± 0.5 kcal/mol, reaction energy -35.4 ± 0.5 kcal/mol


# CSC1=CCC(C)=C1C
* CSC1=C(C)C(C)=CC1, activation energy 30.5 ± 0.6 kcal/mol, reaction energy -1.8 ± 0.6 kcal/mol
* CSC1=C(C)C(C)C=C1, activation energy 30.7 ± 0.6 kcal/mol, reaction energy 1.5 ± 0.6 kcal/mol
* C=[S+][C-]1CCC(C)=C1C, activation energy 76.1 ± 2.1 kcal/mol, reaction energy 28.9 ± 0.6 kcal/mol


# C#CNC(=S)CCN
* NCCc1[nH+][c-]cs1, activation energy 15.8 ± 0.6 kcal/mol, reaction energy -1.8 ± 0.6 kcal/mol
* C#C/N=C(/S)CCN, activation energy 37.0 ± 0.6 kcal/mol, reaction energy 8.3 ± 0.6 kcal/mol
* C=C=[NH+]/C([S-])=C/CN, activation energy 54.2 ± 0.6 kcal/mol, reaction energy 33.1 ± 0.6 kcal/mol
* C=C1N=C(CCN)S1, activation energy 70.3 ± 0.6 kcal/mol, reaction energy -11.1 ± 0.6 kcal/mol


# FC1=C2CCC(CC1)N2
* C=CCCC(=N)C(=C)F, activation energy 42.4 ± 0.7 kcal/mol, reaction energy -2.4 ± 0.6 kcal/mol
* F[C@@]12CC[C@H]3CC[C@@H]1N32, activation energy 74.3 ± 0.7 kcal/mol, reaction energy -19.1 ± 0.6 kcal/mol


# C=C(N)C(C)(ON)C(=O)Cl
* C=C(N)/C(C)=C(/O)Cl.N=O, activation energy 55.4 ± 0.7 kcal/mol, reaction energy 43.4 ± 0.7 kcal/mol
* C[C@@]1(N)NO[C@]1(C)C(=O)Cl, activation energy 58.3 ± 0.7 kcal/mol, reaction energy 1.6 ± 0.7 kcal/mol
* C[C@@]1(ON)C(=N)C[C@]1(O)Cl, activation energy 62.2 ± 0.7 kcal/mol, reaction energy 14.7 ± 0.7 kcal/mol
* CC(=N)C(C)(ON)C(=O)Cl, activation energy 67.1 ± 0.7 kcal/mol, reaction energy -3.6 ± 0.7 kcal/mol
* C#CN.C/C(ON)=C(\O)Cl, activation energy 75.4 ± 0.7 kcal/mol, reaction energy 66.1 ± 0.7 kcal/mol


# [S+]#Cc1[bH-]nns1
* N#SC(=[B-]=N)C#[S+], activation energy 80.4 ± 0.5 kcal/mol, reaction energy 16.1 ± 0.6 kcal/mol
* S=c1cbnns1, activation energy 86.1 ± 0.5 kcal/mol, reaction energy 28.9 ± 0.6 kcal/mol
* [S+]#CC1=BN[N-]S1, activation energy 86.9 ± 2.1 kcal/mol, reaction energy 45.7 ± 2.1 kcal/mol


# NN=C=C[Si@@H]1C[C@@H]1O
* C[SiH](C=O)C=C=NN, activation energy 48.1 ± 2.1 kcal/mol, reaction energy -25.9 ± 0.6 kcal/mol
* N/N=C1\C[Si@@H]2C[C@@H]2O1, activation energy 62.2 ± 0.6 kcal/mol, reaction energy -16.6 ± 0.6 kcal/mol


# CCP1[C@H](C)CC[C@@H]1N
* CCP1C=CCC1C.N, activation energy 72.1 ± 0.6 kcal/mol, reaction energy 12.7 ± 0.6 kcal/mol
* C=C.C[C@@H]1CC[C@H](N)P1, activation energy 78.5 ± 0.6 kcal/mol, reaction energy 30.2 ± 0.6 kcal/mol